Dissociation, calculated (gas phase, no zero-point energy; products in contact)

(reaction energy; kJ/mol)
CCP(C)C(N)(Br)OCO>>CCP(C)C(=[NH2+])OCO.[Br-]  +1 ± 3
CC/C(=C(\CO)NC)C(C)Cl>>C/C=C(CC)\C(CO)=[NH+]\C.[Cl-]  +21 ± 3
COC1(N=C=O)NNC1(O)O>>COC1=[NH+]NC1(O)O.N#C[O-]  +103 ± 3
O=C/C=C\C(O)Br>>O=C/C=C\C=[OH+].[Br-]  +155 ± 9
O=C(Br)/C=C/C(O)S>>[Br-].[O+]#C/C=C/C(O)S  +163 ± 3
CP(C)C(O)/C=C/C(=O)Br>>CP(C)C(O)/C=C/C#[O+].[Br-]  +161 ± 3
C=C(C)CC(N)SN>>C=C(C)CC=[NH2+].N[S-]  +217 ± 9